Computed reactions, easiest found (electronic energies, gas phase; reactants and products apart; closed-shell steps only; from a machine-learned potential, ±3 kJ/mol)

Reactant: C=C(C)/C=C/C.FB(F)F
Product: C/C=C/C(C)(F)CB(F)F
Barrier: 123 kJ/mol
Reaction energy: +80 kJ/mol

Reactant: C=C(C)/C=C/C.FB(F)F
Product: C=C(C)[C@H](F)[C@H](C)B(F)F
Barrier: 151 kJ/mol
Reaction energy: +94 kJ/mol

Reactant: C=C(C)/C=C/C.FB(F)F
Product: C=C(C)[C@H](B(F)F)[C@H](C)F
Barrier: 154 kJ/mol
Reaction energy: +88 kJ/mol

Reactant: C=C(C)/C=C/C.FB(F)F
Product: C/C=C/C(C)(CF)B(F)F
Barrier: 194 kJ/mol
Reaction energy: +106 kJ/mol

Reactant: C=C(C)/C=C/C.FB(F)F
Product: C/C=C/C(C)=C\B(F)F.F
Barrier: 219 kJ/mol
Reaction energy: +113 kJ/mol

Reactant: CO[C@H](C)[C@@](C)(Cl)C/C=C/N
Product: CO[C@H](C)[C@@](C)(Cl)CCC=N
Barrier: 295 kJ/mol
Reaction energy: -4 kJ/mol

Reactant: C=C/C=C/c1cccs1.CBC
Product: CB(C)CC/C=C/c1cccs1
Barrier: 23 kJ/mol
Reaction energy: -119 kJ/mol

Reactant: C=C/C=C/c1cccs1.CBC
Product: CB(C)C/C=C\Cc1cccs1
Barrier: 90 kJ/mol
Reaction energy: -107 kJ/mol

Reactant: C=C/C=C/c1cccs1.CBC
Product: C=C/C=C/C12C=CC[S+]1[B-]2(C)C
Barrier: 169 kJ/mol
Reaction energy: -55 kJ/mol